Partners for CCO: lowest computed barriers found (electronic energies, gas phase; reactants and products apart; closed-shell steps only; from a machine-learned potential)

barrier and reaction energy in kJ/mol
hydrogen sulfide → CCS.O   276 ± 1   -38 ± 1
hydrogen fluoride → CCF.O   260 ± 2   -7 ± 1
dimethylamine → CCN(C)C.O   310 ± 2   -36 ± 2
formic acid → CCOC(O)O   156 ± 1   -11 ± 1
methyl vinyl ether → CCOC(C)OC   189 ± 1   -86 ± 1
nitrone → CCOCN(C)O   99 ± 2   -62 ± 2
methylenetrimethylphosphorane → CCOP(C)(C)(C)C   9 ± 2   -92 ± 2
trimethylphosphine → C.CCOP(C)C   303 ± 2   -49 ± 2